Computed reactant, transition state and product (gas phase, no zero-point energy; from a machine-learned potential, ±0.6 kcal/mol)

CC(=O)C(C)(S)NS → C/C(=[NH+]/[S-])C(C)(O)S

Reactant (Å):
C 1.34 0.29 1.65
C 0.84 -0.45 0.43
O 1.32 -1.52 0.11
C -0.34 0.15 -0.35
C -1.50 0.44 0.60
S 0.20 1.78 -1.02
N -0.82 -0.79 -1.33
S 0.16 -1.11 -2.70
H 0.88 -0.15 2.53
H 1.11 1.35 1.62
H 2.41 0.14 1.72
H -2.33 0.88 0.05
H -1.84 -0.49 1.06
H -1.20 1.14 1.38
H 1.09 1.26 -1.88
H -1.74 -0.54 -1.65
H 0.72 -2.23 -2.23

Transition state (Å), 23.6 kcal/mol above it:
C 1.24 0.14 1.61
C 0.84 -0.33 0.25
O 1.60 -1.22 -0.26
C -0.46 0.02 -0.35
C -1.56 0.52 0.56
S 0.62 1.61 -0.98
N -0.92 -0.80 -1.36
S 0.17 -1.27 -2.65
H 0.91 -0.62 2.33
H 0.80 1.09 1.88
H 2.32 0.21 1.65
H -2.34 0.96 -0.05
H -1.97 -0.32 1.12
H -1.21 1.28 1.25
H 0.86 0.83 -2.09
H -1.82 -0.50 -1.71
H 1.23 -1.46 -1.25

Product (Å), at 1.7 kcal/mol:
C 1.09 0.21 1.54
C 0.88 -0.03 0.06
O 1.60 -1.18 -0.25
C -0.58 -0.14 -0.31
C -1.65 0.34 0.61
S 1.46 1.50 -0.80
N -0.93 -0.62 -1.47
S 0.01 -1.13 -2.80
H 0.72 -0.64 2.11
H 0.61 1.12 1.89
H 2.16 0.29 1.72
H -2.63 0.21 0.17
H -1.61 -0.19 1.56
H -1.50 1.40 0.82
H 1.18 1.03 -2.03
H -1.93 -0.65 -1.64
H 1.44 -1.38 -1.19

Bond lengths, start to saddle to product (Å; atoms in order): C4-S6 1.85, 2.03, 2.67; S8-H17 1.34, 1.77, 2.16; C2-S6 2.74, 2.31, 1.85; O3-H17 2.52, 1.09, 0.98